Ring closure (ring of 6), calculated (gas phase, no zero-point energy; closed-shell steps only)

(barrier, reaction energy; kcal/mol)
C=C/C=C(/CC)C(=C)CC | CCC1=C(CC)CCC=C1 | 31.4 ± 0.4 | -20.2 ± 0.4
C=CN=C=C=C=C=O | O=C=C1C#CN=CC1 | 44.8 ± 2.1 | 13.1 ± 2.1
C=NC#CC=O | C1=C=NCOC=1 | 48.0 ± 0.4 | 36.7 ± 0.4
C=C(C)C#CC(=C)C(C)NN | CC1=C=C=C(C(C)NN)CC1 | 88.1 ± 2.1 | 34.1 ± 0.8